Retro-[2+2] cycloaddition, calculated (gas phase, no zero-point energy; products apart; closed-shell steps only; machine-learned potential)

(barrier, reaction energy; eV)
- NO[C@H]1NO[C@@]1(O)C#CCl → N=CON.O=C(O)C#CCl: 1.83 ± 0.09, -2.33 ± 0.03
- O[C@]1(Br)C[C@H](F)O1 → C=C(O)Br.O=CF: 2.20 ± 0.02, 0.33 ± 0.02
- C[C@H](F)[C@]1(C)CBO1 → B=O.C=C(C)C(C)F: 1.47 ± 0.02, 0.25 ± 0.02
- CC[C@]1(CO)C[C@@H](C)O1 → C=CC.CCC(=O)CO: 2.57 ± 0.02, 0.29 ± 0.02
- C=C=C1OCC1N → C=C=C=O.C=CN: 2.51 ± 0.09, 0.24 ± 0.02
- C=C1CC12CP(CCC)O2 → C=C1CC1=O.C=PCCC: 2.98 ± 0.03, 1.75 ± 0.03
- CO/C(C)=C1/CN=N1 → C=C=C(C)OC.N#N: 1.35 ± 0.09, -1.83 ± 0.02
- N=C1COC12CCS2 → C=C.N=C1COC1=S: 2.52 ± 0.09, 0.85 ± 0.02
- CC[C@]1(NC)OC[C@H]1C → C=CC.CCC(=O)NC: 2.29 ± 0.03, -0.47 ± 0.03
- C[C@@H]([C@H]1CCO1)[C@H](O)F → C=C.C[C@@H](C=O)[C@H](O)F: 2.96 ± 0.03, 0.36 ± 0.03